Calculated reactions, lowest barriers found (gas phase, electronic energies; reactants and products apart; closed-shell steps only)

reaction, barrier, reaction energy (kJ/mol)
Cc1ccc(-c2cccs2)cc1>>C=C1C=CC(c2cccs2)C=C1,415 ± 4,133 ± 4
S[SiH]1NC1(S)S>>N[SiH](S)C(=S)S,95 ± 2,-160 ± 2
S[SiH]1NC1(S)S>>[S-][SiH]1[NH2+]C1(S)S,104 ± 2,-39 ± 2
S[SiH]1NC1(S)S>>S=[SiH]NC(S)S,168 ± 2,-108 ± 2
C#CS/C(C)=C(/C)F>>C=C(F)C1(C)SC1=C,204 ± 3,-49 ± 2
C#CS/C(C)=C(/C)F>>C=C=C(C)F.C=C=S,223 ± 2,104 ± 2
C#CS/C(C)=C(/C)F>>C#CSC(C)=C=C.F,302 ± 2,112 ± 2
C#CS/C(C)=C(/C)F>>C#C.C=C(F)C(C)=S,302 ± 2,89 ± 2
CCCC/C(C)=C(/C)CN>>C=C=C(C)CCCC.[CH2-][NH3+],418 ± 3,416 ± 3
C=CC(S)CO.O=c1ncc(=S)oo1>>OC/C(S)=C/CC1(O)N=CC(=S)OO1,126 ± 4,-81 ± 4
C=CC(S)CO.O=c1ncc(=S)oo1>>C=C[C@H](S)CO[C@@]1(O)N=CC(=S)OO1,147 ± 4,-42 ± 4
CC1=C(C)C(C(=N)C(=S)Cl)C1>>C=C(C)/C(C)=C\C(=N)C(=S)Cl,154 ± 3,-18 ± 3
CC1=C(C)C(C(=N)C(=S)Cl)C1>>CC1=C[C@H]2C(=N)[C@H](Cl)S[C@@]12C,162 ± 3,-61 ± 3
CC1=C(C)C(C(=N)C(=S)Cl)C1>>CC1=CCC1(C)SC(Cl)=C=N,169 ± 3,73 ± 3
CC1=C(C)C(C(=N)C(=S)Cl)C1>>C=C1[C@H]2C[C@]1(C)[C@](S)(Cl)C2=N,169 ± 3,-13 ± 3
CC1=C(C)C(C(=N)C(=S)Cl)C1>>CC1=CCC1C.N#CC(=S)Cl,205 ± 3,86 ± 3